Calculated barriers (electronic energies, gas phase; relative to separate molecules; from a machine-learned potential)

# CC(=O)O.CSC(=O)CCO
  CSC(O)(CCO)OC(C)=O   barrier 1.79 ± 0.03 eV  (addition)
  CS/C(=C/CO)OC(C)(O)O   barrier 2.04 ± 0.03 eV  (addition)
  C=C(O)OC(O)(CCO)SC   barrier 2.17 ± 0.03 eV  (addition)
  CCO.CSC(=O)OC(C)=O   barrier 3.66 ± 0.03 eV

# N[C@@H]1C[C@H]2C[C@@H]1N2
  C=CC(N)CC=N   barrier 2.13 ± 0.09 eV
  [NH3+][C@@H]1[CH-][C@H]2C[C@@H]1N2   barrier 3.26 ± 0.02 eV  ([1,3] hydrogen shift)
  C[C@H]1C[C@@H](C=N)N1   barrier 4.19 ± 0.02 eV

# CC1CC(F)=C=CO1
  C#CC(=C)F.CC=O   barrier 1.75 ± 0.03 eV  (retro-[4+2] cycloaddition)
  C=CC.O=CC#CF   barrier 2.04 ± 0.02 eV  (retro-[4+2] cycloaddition)
  C#CC(F)CC(C)=O   barrier 2.22 ± 0.02 eV
  C#CC(C)(F)CC=O   barrier 3.06 ± 0.03 eV
  C[C@@H]1OC=C2[C@H]1[C@H]2F   barrier 3.12 ± 0.03 eV
  C=CC/C(F)=C\C=O   barrier 3.27 ± 0.02 eV
  C#CC(C)(F)C(C)=O   barrier 3.40 ± 0.03 eV

# C=COC.CSC(=O)CC(=O)O
  COC(C)O/C(O)=C\C(=O)SC   barrier 1.35 ± 0.04 eV  (addition)
  COC(C)O/C(=C/C(=O)O)SC   barrier 1.46 ± 0.04 eV  (addition)
  COC(CC(=O)CC(=O)O)SC   barrier 1.66 ± 0.04 eV